Lowest calculated barriers found (electronic energies, gas phase; closed-shell steps only; machine-learned potential)

reactant: CC[C@H](Cl)[C@H]1CO1
product: CCC(Cl)C(C)=O
barrier: 61.9 ± 2.1 kcal/mol
reaction energy: -26.5 ± 0.5 kcal/mol